Computed reactions, easiest found (gas phase, electronic energies; reactants and products apart; closed-shell steps only; from a machine-learned potential)

C=NC1=NC(N)C1

| product | barrier (kcal/mol) | reaction energy (kcal/mol) | kind |
|---|---|---|---|
| C=NC(=C)/N=C/N | 24.1 ± 0.5 | -11.9 ± 0.5 | ring opening |
| C=NC(=C)/N=C\N | 39.6 ± 0.5 | -10.7 ± 0.5 | ring opening |
| C=CN.C=NC#N | 51.7 ± 0.5 | 8.8 ± 0.5 | retro-[2+2] cycloaddition |
| C=NC(=N)CC=N | 67.2 ± 0.5 | -9.4 ± 0.5 |  |
| C/N=C1/CC(N)=N1 | 80.7 ± 0.5 | -13.9 ± 0.5 | [1,5] hydrogen shift |

CCC(N)CC(C)(C)S

| product | barrier (kcal/mol) | reaction energy (kcal/mol) | kind |
|---|---|---|---|
| C=C(C)CC(N)CC.S | 63.9 ± 0.6 | 19.7 ± 0.6 | loss of hydrogen sulfide |
| CC(C)=S.CCC(C)N | 74.1 ± 0.6 | 16.8 ± 0.6 |  |
| C/C=C/CC(C)(C)S.N | 76.7 ± 0.6 | 11.8 ± 0.6 | loss of ammonia |

C/C=C(\[C@H](C)O)[C@H](C)CC

| product | barrier (kcal/mol) | reaction energy (kcal/mol) | kind |
|---|---|---|---|
| C=C/C(=C\C)C(C)CC.O | 68.8 ± 0.5 | 10.3 ± 0.4 | loss of water |
| C.C/C=C(\C=O)C(C)CC | 89.9 ± 0.5 | 6.7 ± 0.4 | loss of methane |

O=C=C1[C@@H](CBr)N[C@H]1O

| product | barrier (kcal/mol) | reaction energy (kcal/mol) | kind |
|---|---|---|---|
| NC(CBr)C(=C=O)C=O | 42.0 ± 0.6 | -22.2 ± 0.6 |  |
| O=CNC(C#CO)CBr | 46.5 ± 0.6 | 4.8 ± 0.6 |  |
| N=CO.O=C=C=CCBr | 49.6 ± 0.6 | 17.7 ± 0.7 | retro-[2+2] cycloaddition |
| N=CCBr.O=C=C=CO | 54.6 ± 0.7 | 19.0 ± 0.7 | retro-[2+2] cycloaddition |
| O=C=CC(CBr)NC=O | 55.1 ± 0.7 | -27.3 ± 0.6 |  |
| O.O=C=C1C=NC1CBr | 55.9 ± 0.6 | 13.9 ± 0.6 | loss of water |

CC1=CC[C@H](C)[C@]1(C)O

| product | barrier (kcal/mol) | reaction energy (kcal/mol) | kind |
|---|---|---|---|
| C=C1C(C)=CCC1C.O | 63.2 ± 0.4 | 11.4 ± 0.4 | loss of water |
| C[C@H]1CC[C@@]2(C)O[C@@]12C | 68.0 ± 0.4 | 6.2 ± 0.4 |  |
| C.CC1=C(O)C(C)C=C1 | 76.4 ± 0.4 | 18.4 ± 0.4 | loss of methane |
| C/C=C/CC(C)C(C)=O | 83.8 ± 0.4 | 6.7 ± 0.4 |  |
| CCC/C=C(/C)C(C)=O | 84.1 ± 0.4 | 7.0 ± 0.4 |  |
| C.CC1=CCC(C)C1=O | 84.5 ± 0.4 | 2.5 ± 0.4 | loss of methane |

C[C@]1(Cl)[C@H]2ON=NC[C@]21Cl

| product | barrier (kcal/mol) | reaction energy (kcal/mol) | kind |
|---|---|---|---|
| C=C(Cl)C(C)(Cl)C=O.N#N | 2.1 ± 0.8 | -77.8 ± 0.7 | loss of nitrogen |

C#[N+][O-].C=C=C

| product | barrier (kcal/mol) | reaction energy (kcal/mol) | kind |
|---|---|---|---|
| C=C1CC=NO1 | 14.8 ± 0.4 | -60.3 ± 0.5 | [3+2] cycloaddition |
| C=C=C.[C-]#[N+]O | 58.9 ± 0.4 | 14.7 ± 0.4 | hydrogen shift, carried by another molecule |

C=C=CCCl.C=CN(C)C

| product | barrier (kcal/mol) | reaction energy (kcal/mol) | kind |
|---|---|---|---|
| C#C[C@H](CCl)[C@H](C)N(C)C | 33.9 ± 0.7 | -19.2 ± 0.7 | addition |
| C#CC(CCl)CCN(C)C | 35.6 ± 0.7 | -17.9 ± 0.7 | addition |
| CC(CC#CCCl)N(C)C | 36.0 ± 0.7 | -19.3 ± 0.7 | addition |
| C=C(/C=C/Cl)C(C)N(C)C | 38.7 ± 0.8 | -35.2 ± 0.7 | addition |
| CN(C)CCC=C=CCCl | 84.7 ± 0.8 | -20.4 ± 0.7 | addition |

CN1[S+]2[BH2-]C2(C)SC1(F)Cl

| product | barrier (kcal/mol) | reaction energy (kcal/mol) | kind |
|---|---|---|---|
| CC1SC(F)(Cl)[N+]2(C)S[BH-]12 | 54.2 ± 0.7 | -26.7 ± 0.7 |  |
| C=C1[BH2-][SH+]N(C)C(F)(Cl)S1 | 54.5 ± 0.7 | 13.1 ± 0.7 |  |
| CN1[S+](C2(C)[BH2-]S2)C1(F)Cl | 59.8 ± 2.1 | 42.5 ± 0.8 | [1,3] shift of a group |
| CC1[BH-]2SC(F)(Cl)N(C)[S+]21 | 77.8 ± 0.7 | -19.3 ± 0.7 |  |
| CC1=[BH-][S+]1N(C)C(F)(S)Cl | 78.5 ± 2.1 | 20.4 ± 0.7 |  |

C=C=CC(C)C.c1ccoc1

| product | barrier (kcal/mol) | reaction energy (kcal/mol) | kind |
|---|---|---|---|
| C=C(C=C(C)C)C1C=COC1 | 42.1 ± 0.5 | -20.2 ± 0.5 | addition |
| C#C[C@H](C(C)C)[C@H]1CC=CO1 | 42.8 ± 0.6 | -5.3 ± 0.5 | addition |
| C=CC(c1ccco1)C(C)C | 70.6 ± 2.0 | -37.0 ± 0.5 | addition |
| C=C=C[C@H](C)C[C@H]1C=CCO1 | 70.8 ± 0.4 | -3.3 ± 0.4 | addition |

C=C=C[SiH3].C=P

| product | barrier (kcal/mol) | reaction energy (kcal/mol) | kind |
|---|---|---|---|
| CPCC#C[SiH3] | 12.7 ± 0.4 | -36.4 ± 0.4 | addition |
| C#CC([SiH3])PC | 16.1 ± 0.4 | -27.3 ± 0.4 | addition |
| C#CC([SiH3])CP | 22.5 ± 0.4 | -19.7 ± 0.4 | addition |
| C#CCPC[SiH3] | 25.6 ± 0.4 | -26.9 ± 0.4 |  |
| C=C(C=[SiH2])CP | 25.8 ± 0.4 | -19.6 ± 0.4 | addition |

C#CC=C=C.CBC

| product | barrier (kcal/mol) | reaction energy (kcal/mol) | kind |
|---|---|---|---|
| C#CC(C=C)B(C)C | 5.0 ± 0.6 | -44.8 ± 0.6 | addition |
| C=C=CC(=C)B(C)C | 6.8 ± 0.6 | -49.8 ± 0.6 | addition |
| C#CCC(=C)B(C)C | 6.8 ± 0.6 | -46.3 ± 0.6 | addition |
| C=CC=C=CB(C)C | 26.3 ± 0.6 | -55.6 ± 0.6 | addition |
| C=C1C=C1CB(C)C | 34.0 ± 0.6 | -28.8 ± 0.6 |  |